Computed reactions and their energies (gas phase, no zero-point energy; reactants and products apart; ±0.6 kcal/mol)

Reactant: NC1=CNNCO1
Product: C=N.N=CC(N)=O
Reaction energy: -17.1 kcal/mol

Reactant: NC1=CNNCO1
Product: C=NNCC(N)=O
Reaction energy: -17.8 kcal/mol

Reactant: NC1=CNNCO1
Product: N=COC(N)C=N
Reaction energy: -19.5 kcal/mol

Reactant: NC1=CNNCO1
Product: N=C1CNNCO1
Reaction energy: -3.4 kcal/mol

Reactant: CC(S)Br.ClC1=COCC1
Product: C[C@@H](Br)S[C@H]1OCC[C@@H]1Cl
Reaction energy: -25.2 kcal/mol

Reactant: CC(S)Br.ClC1=COCC1
Product: C[C@@H](Br)S[C@@]1(Cl)CCOC1
Reaction energy: -22.4 kcal/mol

Reactant: CC(S)Br.ClC1=COCC1
Product: CC(Br)SCC/C(Cl)=C\O
Reaction energy: -17.3 kcal/mol

Reactant: CC(S)Br.ClC1=COCC1
Product: C[C@@](S)(Br)[C@@]1(Cl)CCOC1
Reaction energy: -23.0 kcal/mol

Reactant: COC(O)(Cl)N=C(C)C
Product: COC(=O)N=C(C)C.Cl
Reaction energy: -8.0 kcal/mol

Reactant: CC(C)C(=S)C1CC1
Product: C=C/C=C(\S)C(C)C
Reaction energy: -3.4 kcal/mol

Reactant: CC(C)C(=S)C1CC1
Product: C/C=C/C(=S)C(C)C
Reaction energy: -7.7 kcal/mol

Reactant: CC(C)C(=S)C1CC1
Product: CC(C)=C(S)C1CC1
Reaction energy: 5.2 kcal/mol

Reactant: CC(C)C(=S)C1CC1
Product: CC(C)C(S)=C1CC1
Reaction energy: 15.7 kcal/mol

Reactant: CC(C)C(=S)C1CC1
Product: C=C(C)C(=S)C(C)C
Reaction energy: -6.4 kcal/mol

Reactant: C=C(C#CONC)OCP
Product: C=C(C=C=O)OCP.C=N
Reaction energy: -53.8 kcal/mol

Reactant: C=C(C#CONC)OCP
Product: C=C1OCPC1[C]ONC
Reaction energy: -5.8 kcal/mol

Reactant: C=C(C#CONC)OCP
Product: C=P.CNOC#CC(C)=O
Reaction energy: 1.3 kcal/mol

Reactant: C=C(C#CONC)OCP
Product: C=C1OCP/C1=C/ONC
Reaction energy: -50.6 kcal/mol

Reactant: CCC1(C)N=C1S
Product: CCC(C)N=C=S
Reaction energy: -36.0 kcal/mol

Reactant: CCC1(C)N=C1S
Product: CCC1(C)NC1=S
Reaction energy: -4.0 kcal/mol

Reactant: CCC1(C)N=C1S
Product: C=C(CC)C(=N)S
Reaction energy: -20.1 kcal/mol

Reactant: CCC1(C)N=C1S
Product: C.CCC1=NC1=S
Reaction energy: 16.8 kcal/mol

Reactant: CCC1(C)N=C1S
Product: CC.CC1=NC1=S
Reaction energy: 18.9 kcal/mol

Reactant: [O-][N+]([O-])=C1C=CC(c2cccs2)=[NH+]1
Product: [O-]/[N+](O)=C1\C=CC(c2cccs2)=N1
Reaction energy: 13.6 kcal/mol

Reactant: [O-][N+]([O-])=C1C=CC(c2cccs2)=[NH+]1
Product: [O-][N+]1=C2NC(c3cccs3)=CC2O1
Reaction energy: 58.1 kcal/mol

Reactant: [O-][N+]([O-])=C1C=CC(c2cccs2)=[NH+]1
Product: O=NOc1ccc(-c2cccs2)[nH]1
Reaction energy: 6.7 kcal/mol

Reactant: C=NCC1NS1.CCC=C=CO
Product: CC/C=C(/C=O)CNCC1NS1
Reaction energy: -47.5 kcal/mol

Reactant: C=NCC1NS1.CCC=C=CO
Product: CC[C@@H](/C=C/O)C/N=C/[C@@H]1NS1
Reaction energy: -41.5 kcal/mol

Reactant: C=NCC1NS1.CCC=C=CO
Product: CCC#C[C@@H](O)CNC[C@H]1NS1
Reaction energy: -23.3 kcal/mol